Calculated relative energies of isomers, eV (gas phase, no zero-point energy; best shapes found; from a machine-learned potential, ±0.02 eV)

| isomer | energy |
|---|---|
| c1csc(C2=NOCC2)c1 | 0.00 |
| C/C=C(\N=O)c1cccs1 | 1.10 |
| C=CC(N=O)c1cccs1 | 1.44 |
| C1=C(c2cccs2)[N-][OH+]C1 | 2.59 |

| isomer | energy |
|---|---|
| CC/N=C(\F)N=C=S | 0.00 |
| CCN=C=NC(F)=S | 0.41 |
| F/C(=N/C=S)N1CC1 | 1.36 |
| C/C=N/C1(F)N=C1S | 1.50 |

| isomer | energy |
|---|---|
| C=C(C)C(=O)CC(=O)NC | 0.00 |
| CNC(=O)[C@@H]1C[C@@H](C)C1=O | 0.17 |
| C=C(C)C1(O)CC(=O)N1C | 0.64 |
| C=C(C)C(=O)C/C(O)=N\C | 0.71 |

| isomer | energy |
|---|---|
| CC=C=C(O)C(C)N | 0.00 |
| C[C@H](N)C#C[C@@H](C)O | 0.19 |
| C[C@H](N)/C=C1/O[C@@H]1C | 0.36 |
| C[C@@H]1N/C1=C/[C@@H](C)O | 0.40 |

| isomer | energy |
|---|---|
| CCC(Br)C(=O)O | 0.00 |
| CCC(O)C(=O)Br | 0.56 |
| CC/C(O)=C(\O)Br | 1.26 |

| isomer | energy |
|---|---|
| FC#CN1BCC1 | 0.00 |
| BN(C#CF)C=C | 0.14 |
| F/C=C1/C23[BH2-][N+]12C3 | 1.21 |
| FC#C[N+]12[BH2-]C1C2 | 1.99 |